Calculated reactions, lowest barriers found (gas phase, electronic energies; relative to separate molecules; products apart, ions in contact; closed-shell steps only; machine-learned potential)

# CS(=O)C1C[S+]1C(C)(C)C

| product | reaction energy (eV) | barrier (eV) | kind |
|---|---|---|---|
| C/[S+]=C/CS(=O)C(C)(C)C | -0.10 ± 0.03 | 1.54 ± 0.03 |  |
| C=CS(C)=O.C[S+]=C(C)C | 0.15 ± 0.03 | 3.17 ± 0.09 |  |


# C=C(N)C1=NC1.C[C@H]1O[C@@]1(F)S

| product | reaction energy (eV) | barrier (eV) | kind |
|---|---|---|---|
| C[C@H]1O[C@@]1(F)SC/C(N)=C1/CN1 | -0.62 ± 0.04 | 0.88 ± 0.04 | addition |
| C/C(N)=C1/CN1S[C@]1(F)O[C@@H]1C | -0.25 ± 0.04 | 1.03 ± 0.04 | addition |
| C=C(N)[C@@]1(S[C@]2(F)O[C@@H]2C)CN1 | -1.10 ± 0.04 | 1.14 ± 0.04 | addition |
| C=C(N[C@@](F)(S)[C@@H](C)O)C1=NC1 | -1.27 ± 0.04 | 1.68 ± 0.04 |  |
| C[C@H]1O[C@@]1(F)SC[C@@H](N)C1=NC1 | -0.71 ± 0.04 | 2.65 ± 0.04 | addition |


# CC[C@](CCl)([C@@H](C)O)[C@@H](C)[SiH3]

| product | reaction energy (eV) | barrier (eV) | kind |
|---|---|---|---|
| CCC(CC)(CCl)C(C)[SiH2]O | -1.79 ± 0.03 | 2.94 ± 0.04 |  |
| CC=O.CC[C@@H](CCl)[C@@H](C)[SiH3] | 0.40 ± 0.03 | 3.80 ± 0.03 | loss of acetaldehyde |


# C=C(Cl)C=O.Cl/C=C1\C[SiH2]1

| product | reaction energy (eV) | barrier (eV) | kind |
|---|---|---|---|
| C=C1[SiH2]C[C@](Cl)(C=O)[C@@H]1Cl | -2.66 ± 0.03 | 0.94 ± 0.03 |  |


# C/C(C(=C=CS)CO)=C(/N)S

| product | reaction energy (eV) | barrier (eV) | kind |
|---|---|---|---|
| C/C(C(=C=CS)CO)=C(/[NH3+])[S-] | 0.64 ± 0.03 | 1.30 ± 0.03 | [1,3] hydrogen shift |
| CC(=C=N)C(=C=CS)CO.S | 1.16 ± 0.03 | 2.96 ± 0.04 | loss of hydrogen sulfide |


# C[C@H]1[C@H](CO)C[C@@H]1C

| product | reaction energy (eV) | barrier (eV) | kind |
|---|---|---|---|
| C=CC(C)CCCO | 0.01 ± 0.01 | 3.01 ± 0.09 |  |
| C/C=C/C.C=CCO | 0.98 ± 0.01 | 3.05 ± 0.09 | retro-[2+2] cycloaddition |
| C=C[C@@H](C)[C@@H](C)CO | -0.01 ± 0.01 | 3.13 ± 0.09 |  |
| C[C@H]1CC(O)C[C@@H]1C | -0.87 ± 0.01 | 3.95 ± 0.02 |  |


# C=C(F)C(C)COCO

| product | reaction energy (eV) | barrier (eV) | kind |
|---|---|---|---|
| C=C(F)C(C)CO.C=O | 0.72 ± 0.03 | 2.11 ± 0.03 | loss of formaldehyde |
| C#CC(C)COCO.F | 1.22 ± 0.03 | 3.22 ± 0.03 | loss of hydrogen fluoride |
| C=C=C(C)COCO.F | 1.13 ± 0.03 | 3.28 ± 0.03 | loss of hydrogen fluoride |
| C[C@H]1COC[C@]1(F)CO | -0.49 ± 0.03 | 3.62 ± 0.03 |  |


# CCB[C@H](C)O[C@@H](N)Cl

| product | reaction energy (eV) | barrier (eV) | kind |
|---|---|---|---|
| CCBC(C)OC=N.Cl | 0.35 ± 0.03 | 0.83 ± 0.03 | loss of hydrogen chloride |
| BCC.C=COC(N)Cl | 1.41 ± 0.03 | 1.54 ± 0.03 |  |
| C=CBCC.NC(O)Cl | 0.50 ± 0.03 | 2.00 ± 0.03 |  |


# CCC(C)/N=N/C(C)C

| product | reaction energy (eV) | barrier (eV) | kind |
|---|---|---|---|
| CC/C(C)=N\NC(C)C | -0.03 ± 0.03 | 3.05 ± 0.03 | [1,3] hydrogen shift |
| CCC(C)NN=C(C)C | -0.05 ± 0.03 | 3.08 ± 0.03 | [1,3] hydrogen shift |


# CC(C)(Cl)C(Br)C(O)=S

| product | reaction energy (eV) | barrier (eV) | kind |
|---|---|---|---|
| CC(C)(Cl)C(Br)C(=O)S | -0.16 ± 0.03 | 1.25 ± 0.03 | [1,3] hydrogen shift |
| C=C(C)C(Br)C(O)=S.Cl | 0.85 ± 0.03 | 2.00 ± 0.03 | loss of hydrogen chloride |
| CC(C)=C(Br)C(O)=S.Cl | 0.78 ± 0.03 | 2.25 ± 0.03 | loss of hydrogen chloride |
| C=C(C)Cl.O/C(S)=C/Br | 1.75 ± 0.03 | 2.61 ± 0.03 |  |
| CC(C)(Cl)/C(Br)=C(/O)S | 0.63 ± 0.03 | 2.82 ± 0.03 | [1,3] hydrogen shift |
| CC(C)(Cl)/C(Br)=C(\O)S | 0.77 ± 0.03 | 2.83 ± 0.03 | [1,3] hydrogen shift |


# OC/N=C(/S)CO

| product | reaction energy (eV) | barrier (eV) | kind |
|---|---|---|---|
| OCNC(=S)CO | -0.80 ± 0.02 | 1.29 ± 0.02 | [1,3] hydrogen shift |


# CC(=O)C1(CCl)OOCC1=S

| product | reaction energy (eV) | barrier (eV) | kind |
|---|---|---|---|
| CC(=O)C(O)(CCl)C(=S)C=O | -2.42 ± 0.03 | 1.88 ± 0.09 |  |
| C[C@]1(O)SC2=COO[C@]21CCl | 0.92 ± 0.03 | 2.06 ± 0.03 |  |
| C[C@]1(O)O[C@@]1(CCl)C(=S)C=O | -1.72 ± 0.03 | 2.40 ± 0.09 |  |
| C=C1O[C@]2(S)COO[C@]12CCl | 0.85 ± 0.03 | 2.73 ± 0.04 |  |